Easiest reactions found, calculated (gas phase, electronic energies; products apart; from a machine-learned potential, ±0.5 kcal/mol)

reactant: C=NC(=O)C(C)N
product: CC1[NH2+]CN=C1[O-]
barrier: 17.4 kcal/mol
reaction energy: 13.7 kcal/mol

reactant: C=NC(=O)C(C)N
product: C/N=C1/OC1(C)N
barrier: 44.7 kcal/mol
reaction energy: 19.8 kcal/mol

reactant: C=NC(=O)C(C)N
product: CC=N.CN=C=O
barrier: 46.1 kcal/mol
reaction energy: 4.2 kcal/mol

reactant: C=NC(=O)C(C)N
product: C=CN.CN=C=O
barrier: 49.4 kcal/mol
reaction energy: 7.2 kcal/mol

reactant: C=NC(=O)C(C)N
product: C=CC(=O)N=C.N
barrier: 67.1 kcal/mol
reaction energy: 15.7 kcal/mol

reactant: C=NC(=O)C(C)N
product: C=N/C(O)=C(/C)N
barrier: 68.1 kcal/mol
reaction energy: 8.0 kcal/mol